Loss of hydrogen sulfide: 12 computed examples (gas phase, electronic energies; closed-shell steps only)

barrier in kcal/mol
NCCNCCCC(O)S | NCCNCCCC=O.S | 48.3 ± 0.7
OC(S)CC(F)F | O=CCC(F)F.S | 50.5 ± 0.5
CO[C@@](C)(S)[C@@H](O)F | C=C(OC)C(O)F.S | 55.3 ± 0.6
C[Si](C)(C)C(O)CS | C[Si](C)(C)CC=O.S | 56.1 ± 0.6
CC(S)SCCN | C=CSCCN.S | 60.4 ± 0.5
COC(S)CCl | CO/C=C\Cl.S | 62.3 ± 0.4
CC(C)C(C)(C)S | CC(C)=C(C)C.S | 65.4 ± 0.5
FCC#CC(F)S | FC=C=C=CF.S | 68.4 ± 0.5
OC1=CCC(S)C1 | OC1=CC=CC1.S | 69.9 ± 0.5
C=C(C)C(C)(S)CCl | C=C(C)C(=C)CCl.S | 70.6 ± 2.1
SCCS | CC=S.S | 71.5 ± 0.3
C=C(S)C(C)(C)CF | C#CC(C)(C)CF.S | 81.0 ± 0.7